Easiest reactions found, calculated (gas phase, no zero-point energy; ±3 kJ/mol)

Start: CN1CC=C(CCl)OC=N1
* C=C[C@@]1(CCl)O[C@H]1/N=N/C, Ea = 183 kJ/mol, ΔE +85 kJ/mol  ([3,3] sigmatropic shift)
* C[N+]1=CC=C(CCl)OC[N-]1, Ea = 189 kJ/mol, ΔE +29 kJ/mol  (hydrogen shift)
* CN1CC(C(=O)CCl)C=N1, Ea = 241 kJ/mol, ΔE -75 kJ/mol  ([1,3] shift of a group)
* C=CC(CCl)O/C=N\N=C, Ea = 244 kJ/mol, ΔE +45 kJ/mol
* CN1C=C[C@@]2(CCl)O[C@H]2N1, Ea = 267 kJ/mol, ΔE +48 kJ/mol
* C=NC/C=C(/CCl)OC=N, Ea = 290 kJ/mol, ΔE -36 kJ/mol
* C=C/C(=C/Cl)O/C=N\NC, Ea = 297 kJ/mol, ΔE +61 kJ/mol
* CN1CC=C(CCl)O[C]N1, Ea = 317 kJ/mol, ΔE +146 kJ/mol  ([1,2] hydrogen shift)
* CN(CC=C=CCl)/N=C\O, Ea = 344 kJ/mol, ΔE +82 kJ/mol